Partners for C1CS1: lowest calculated barriers found (gas phase, no zero-point energy; reactants and products apart; closed-shell steps only)

| partner | products | barrier (kcal/mol) | reaction energy (kcal/mol) |
|---|---|---|---|
| formaldehyde oxide | C1CS12COO2 | 3 ± 1 | -1 ± 1 |
| performic acid | O=CO.O=S1CC1 | 9 ± 1 | -45 ± 1 |
| dimethylborane | CB(C)C1CS1.[H][H] | 26 ± 1 | -4 ± 1 |
| phosphaethene | C=C.C=[PH]=S | 26 ± 2 | -8 ± 1 |
| hydrazoic acid | N=NN=S1CC1 | 32 ± 1 | 31 ± 1 |
| hydrogen bromide | SCCBr | 33 ± 1 | -19 ± 1 |
| methylborane | BC(C)CS | 33 ± 1 | -18 ± 1 |
| methyl hydroperoxide | CO.O=S1CC1 | 35 ± 1 | -41 ± 1 |
| 1-methoxybutadiene | C/[O+]=C/C=C\CCC[S-] | 36 ± 1 | 22 ± 2 |
| pyrrole | [S-]CCC1C=CC=[NH+]1 | 37 ± 1 | 34 ± 2 |
| hydroxyborane | [BH2-]1[OH+]CCS1 | 37 ± 1 | -2 ± 1 |
| vinyl alcohol | [OH+]=CCCC[S-] | 37 ± 1 | 30 ± 2 |
| methyl azide | CN=S1CC1.N#N | 38 ± 1 | -20 ± 1 |
| nitrone | CN1CSCCO1 | 39 ± 1 | -30 ± 1 |
| phosphoric acid | O=P(O)(O)OCCS | 45 ± 1 | -13 ± 1 |
| hydrogen chloride | SCCCl | 45 ± 1 | -16 ± 1 |
| methylamine | CNCCS | 45 ± 1 | -17 ± 1 |
| ethanol | CCOCCS | 47 ± 1 | -14 ± 1 |
| hydrogen fluoride | FCCS | 50 ± 1 | -10 ± 1 |
| ammonia | NCCS | 50 ± 1 | -13 ± 1 |
| methanethiol | CSCCS | 50 ± 1 | -21 ± 1 |
| N,N-dimethylvinylamine | C=C[N+](C)(C)CC[S-] | 50 ± 1 | 20 ± 1 |
| cyclopentadiene | C1=C[C@@H]2C[C@H]1CCS2 | 50 ± 1 | -30 ± 1 |
| water | OCCS | 51 ± 1 | -11 ± 1 |
| formic acid | O=COCCS | 57 ± 1 | -13 ± 1 |
| methyl vinyl ether | COC1CCCS1 | 60 ± 2 | -41 ± 1 |
| 2-methoxybutadiene | C/C=C(\CC1CS1)OC | 63 ± 1 | -24 ± 1 |
| acetic acid | C=C(O)OCCS | 74 ± 1 | 14 ± 1 |
| silane | [H][H].[SiH3]C1CS1 | 75 ± 1 | 4 ± 1 |
| trimethylamine | CC1CS1.CNC | 96 ± 1 | -7 ± 1 |